[4+2] cycloaddition, calculated reaction energy and barrier (electronic energies, gas phase; relative to separate molecules; ±0.9 kcal/mol)

reaction energy, barrier in kcal/mol
C#CC(=O)C=O.C#CC(Cl)=C=O → O=CC(=O)C1=CC=C=C(Cl)C1=O: -47, 19
C#CC(=O)C=O.C#CC(Cl)=C=O → C#CC(=O)C1C=C=C(Cl)C(=O)O1: -26, 14
C=C1ONC1=C=S.CN1CCC1=S → CN1CCC12SCC1=C(NO1)C2=S: -30, 28
C=C/C=C(/F)Br.CC(C#N)CO → C[C@H](CO)C1=NCC=C[C@]1(F)Br: -25, 37
C#CC(=C)OC.C=C=C1CCN1 → C=C1C=C=C(OC)CC12CCN2: -41, 22
C=CC1=C(C)N1.Nn1ccoc1=S → C[C@]12NC1=CCS[C@]21OC=CN1N: -22, 29